Isomers, calculated energies in kcal/mol (gas phase, electronic energies; best shapes found; machine-learned potential)

| isomer | energy |
|---|---|
| CO[C@@](C)(C(C)=O)[C@H](C)Cl | 0 |
| C[C@H](Cl)[C@@]1(C)OC[C@@]1(C)O | 8 ± 1 |
| C=C(O)[C@](C)(OC)[C@H](C)Cl | 10 ± 1 |

---

| isomer | energy |
|---|---|
| C=C(Br)C(=O)OC(=O)F | 0 |
| C=C(OC(=O)F)C(=O)Br | 1 ± 1 |
| O=C(F)OC1(Br)CC1=O | 35 ± 1 |

---

| isomer | energy |
|---|---|
| COC(=O)CCCCl | 0 |
| COCCCC(=O)Cl | 15 ± 1 |
| COC1(Cl)CCCO1 | 16 ± 1 |
| C=CCC(O)(Cl)OC | 25 ± 1 |
| CO/C(Cl)=C\CCO | 37 ± 1 |

---

| isomer | energy |
|---|---|
| C=C(Br)NC(=S)C=O | 0 |
| S=C1COC(Br)C=N1 | 8 ± 1 |
| S=C1COCC(Br)=N1 | 8 ± 1 |
| SC1=NC(Br)=COC1 | 9 ± 1 |
| SC1=COCC(Br)=N1 | 11 ± 1 |
| N#CCOCC(=S)Br | 12 ± 1 |
| [S-]C1C[O+]=CC(Br)=N1 | 52 ± 2 |
| BrC12COCC(=N1)S2 | 58 ± 1 |

---

| isomer | energy |
|---|---|
| S=C1CCCC(S)C1 | 0 |
| C[C@@H]1C[C@H](S)CC1=S | 2 ± 1 |
| S[C@H]1C[C@H]2C[C@@]2(S)C1 | 15 ± 1 |
| C[C@@H](S)C[C@H]1CC1=S | 38 ± 1 |

---

| isomer | energy |
|---|---|
| C#CC1([SiH3])CCC(=O)B1CC | 0 |
| C#CC1(CC)CC=C(O)B1[SiH3] | 12 ± 1 |
| C#CC1(CC)CCC(=O)B1[SiH3] | 18 ± 1 |